Calculated reaction energies (gas phase, no zero-point energy; reactants and products apart)

Start: C=CCC1=CC1.CO
→ C=CCC1(OC)CC1: ΔE = -173 ± 1 kJ/mol  (addition)
→ C=CC[C@@H]1C[C@H]1OC: ΔE = -168 ± 1 kJ/mol  (addition)
→ COC(C)CC1=CC1: ΔE = -82 ± 1 kJ/mol  (addition)
→ COCCCC1=CC1: ΔE = -74 ± 1 kJ/mol  (addition)

---

Start: FP1C[SiH2][SiH2]C2CON21
→ C=O.FP1C[SiH2][SiH2]C=N1: ΔE = -89 ± 3 kJ/mol  (retro-[2+2] cycloaddition)
→ [O-]CC1[N+]#P(F)C[SiH2][SiH2]1: ΔE = 101 ± 9 kJ/mol  (ring opening)
→ FP12=NC(CO1)[SiH2][SiH2]C2: ΔE = -284 ± 3 kJ/mol  ([1,2] shift of a group)
→ C1=PN2OCC2[SiH2][SiH2]1.F: ΔE = 172 ± 3 kJ/mol  (loss of hydrogen fluoride)

---

Start: CC(=O)[C@@H]1C(=O)[C@@]1(C)CO
→ C=C(CO)C(=O)/C=C(/C)O: ΔE = -116 ± 2 kJ/mol
→ C=O.CC(=O)C1C(C)=C1O: ΔE = 156 ± 2 kJ/mol  (loss of formaldehyde)
→ CC(=O)C(C=O)/C(C)=C/O: ΔE = -84 ± 2 kJ/mol

---

Start: C#CC1=CC1.Oc1ccccc1
→ C#C[C@@]12C[C@@H]1[C@H]1C=C[C@@H]2C(O)=C1: ΔE = -82 ± 2 kJ/mol  ([4+2] cycloaddition)
→ OC1=C[C@@H]2C=C[C@H]1C=C2C1=CC1: ΔE = -37 ± 2 kJ/mol  ([4+2] cycloaddition)
→ OC1=C[C@@H]2[C@@H](C=C=C3C[C@@H]32)C=C1: ΔE = 23 ± 2 kJ/mol  ([4+2] cycloaddition)
→ C=C=C1CC1Oc1ccccc1: ΔE = -122 ± 2 kJ/mol  (addition)

---

Start: C#[N+][O-].CC(C)(C)C1=CC1
→ CC(C)(C)[C@@]12C[C@@H]1C=NO2: ΔE = -298 ± 3 kJ/mol  ([3+2] cycloaddition)
→ CC(C)(C)[C@@]12C=NO[C@@H]1C2: ΔE = -286 ± 3 kJ/mol  ([3+2] cycloaddition)

---

Start: FC(F)(F)OC1=CC1.NO
→ NOC1(OC(F)(F)F)CC1: ΔE = -206 ± 3 kJ/mol  (addition)

---

Start: C/C=C/C(S)(CC)CO
→ C=O.CC/C=C(\S)CC: ΔE = 81 ± 3 kJ/mol  (loss of formaldehyde)
→ C/C=C/C(=C/O)CC.S: ΔE = 59 ± 3 kJ/mol  (loss of hydrogen sulfide)
→ CC[C@@H]1OC[C@@]1(S)CC: ΔE = 36 ± 3 kJ/mol
→ C/C=C/C(=S)CC.CO: ΔE = 78 ± 3 kJ/mol  (loss of methanol)
→ C/C=C/C(S)CC.C=O: ΔE = 86 ± 3 kJ/mol  (loss of formaldehyde)

---

Start: Cl.Nc1ccc(C2=CC2)cc1
→ Nc1ccc(C2(Cl)CC2)cc1: ΔE = -157 ± 3 kJ/mol  (addition)
→ Nc1ccc([C@@H]2C[C@H]2Cl)cc1: ΔE = -153 ± 3 kJ/mol  (addition)
→ NC1=C[C@@H](Cl)[C@H](C2=CC2)C=C1: ΔE = 83 ± 3 kJ/mol  (addition)
→ NC1=CC=C(C2=CC2)CC1Cl: ΔE = 45 ± 3 kJ/mol  (addition)
→ NC1=CC/C(=C2\CC2Cl)C=C1: ΔE = 13 ± 3 kJ/mol  (addition)